Calculated reaction path (gas phase, no zero-point energy; machine-learned potential, ±0.8 kcal/mol)

N[C@@H]1C(F)=C[C@](N)(F)CN1Br → F.N=C1C=C(F)C(N)N(Br)C1 (loss of hydrogen fluoride)

19
reactant, positions in Å
N -0.48 -1.68 2.29
C -0.16 -0.57 1.43
C -1.27 -0.13 0.50
F -2.50 -0.30 1.00
C -1.10 0.41 -0.70
C 0.27 0.65 -1.24
N 0.43 2.01 -1.61
F 0.42 -0.18 -2.37
C 1.36 0.28 -0.23
N 1.08 -0.83 0.68
Br 0.94 -2.47 -0.28
H -1.21 -1.41 2.93
H -0.82 -2.46 1.75
H 0.09 0.28 2.08
H -1.95 0.70 -1.31
H 1.35 2.17 -2.01
H -0.26 2.28 -2.30
H 2.28 0.06 -0.76
H 1.52 1.14 0.42

19
transition state, 40 kcal/mol above the reactant
N -0.51 -1.66 2.33
C -0.21 -0.54 1.49
C -1.33 -0.11 0.55
F -2.55 -0.39 0.95
C -1.14 0.57 -0.59
C 0.20 0.89 -0.97
N 0.45 1.83 -1.86
F 1.24 -0.25 -2.61
C 1.32 0.40 -0.10
N 1.02 -0.76 0.73
Br 0.86 -2.32 -0.33
H -1.31 -1.46 2.92
H -0.72 -2.48 1.78
H 0.00 0.32 2.14
H -1.98 0.86 -1.21
H 1.25 1.50 -2.43
H -0.34 2.14 -2.41
H 2.19 0.20 -0.72
H 1.54 1.21 0.61

19
product, -3 kcal/mol relative to the reactant
N -0.65 -1.73 2.34
C -0.31 -0.57 1.56
C -1.43 -0.02 0.71
F -2.64 -0.13 1.27
C -1.29 0.56 -0.48
C 0.05 0.73 -1.02
N 0.32 1.23 -2.17
F 2.86 1.37 -2.82
C 1.19 0.33 -0.11
N 0.89 -0.82 0.75
Br 0.62 -2.34 -0.36
H -1.30 -1.48 3.07
H -1.07 -2.44 1.77
H 0.00 0.22 2.26
H -2.15 0.90 -1.04
H 1.92 1.36 -2.67
H -0.51 1.50 -2.68
H 2.08 0.13 -0.69
H 1.40 1.16 0.56

Changing bonds at start, saddle and product (Å; atoms numbered as listed): C6–F8 1.41, 2.25, 3.40; N7–H16 1.01, 1.04, 1.68; F8–H16 2.55, 1.76, 0.95